Isomers by computed energy, kcal/mol (gas phase, no zero-point energy; best shapes found; machine-learned potential, ±0.8 kcal/mol)

C=C1CC2(C)COCN=C2S1 < C#CCC1(C)COCNC1=S < C#CCC1(C)COCN=C1S < C=C=CN1COCC(C)=C1S
0.0, 26.9, 33.9, 44.7

COC(=O)[C@H]1C=CCC[C@H]1N < CC/C=C\C(=C/N)C(=O)OC < COC(=O)C/C=C\CCC=N
0.0, 9.5, 19.4

ClC1CC=CCC1 < ClCC1CC=CC1 < C=C/C=C\C(C)Cl
0.0, 5.8, 19.2

C=NC1CN=NS1 < S=NN1CC=NC1 < SC1CN=NC=N1
0.0, 4.3, 4.8